Computed activation energies (electronic energies, gas phase; closed-shell steps only; from a machine-learned potential, ±0.09 eV)

Reactant: C=NN(N)CSC
Product: C#N.CSCNN
Barrier: 2.08 eV